Calculated relative energies of isomers, kcal/mol (electronic energies, gas phase; best shapes found; ±0.6 kcal/mol)

CC(=O)C(N)=C=O < C=C(O)NC=C=O < C/C(O)=[NH+]/C#C[O-] < CC1(O)NC1=C=O
0.0, 22.9, 28.5, 39.8

---

C=CSC(C=O)C=O < O=C/C=C/OCC=S < O=C/C=C/O/C=C/S < O/C=C\[C@H]1O[C@H]1C=S < OC=C=COCC=S
0.0, 7.2, 7.7, 16.6, 34.1

---

C/C=C(/N)CC < C=CC(N)CC < C[C@H]1[C@@H](C)[C@@H]1N < CC[C@H]1N[C@@H]1C < C=[C-]C([NH3+])CC
0.0, 5.6, 11.1, 13.2, 75.7

---

O=C1C=NNC(F)(F)C1 < O=C1C=NNC1C(F)F < [N-]=[N+]=CC(=O)CC(F)F < FC(F)Cc1cnno1 < O=C=C/N=N\CC(F)F
0.0, 9.0, 13.2, 19.8, 42.7